Calculated barriers (electronic energies, gas phase; relative to separate molecules)

reactant: O=C(O)CF.O=[O+][O-]
product: O=C(O)C(F)OOO
barrier: 27.9 ± 2.1 kcal/mol

reactant: CC(=O)O.Oc1ccccc1
product: CC(O)(O)C1C=CC=CC1=O
barrier: 33.5 ± 0.5 kcal/mol

reactant: CC(=O)O.Oc1ccccc1
product: CC(O)(O)Oc1ccccc1
barrier: 36.4 ± 0.5 kcal/mol

reactant: CC(=O)O.Oc1ccccc1
product: CC(=O)O.O=C1C=CC=CC1
barrier: 39.3 ± 0.5 kcal/mol

reactant: CC(=O)O.Oc1ccccc1
product: CC(=O)OC1(O)C=CC=CC1
barrier: 45.7 ± 0.5 kcal/mol

reactant: CC(=O)O.Oc1ccccc1
product: CC(=O)OC1C=C(O)C=CC1
barrier: 48.0 ± 0.5 kcal/mol

reactant: CC(=O)O.Oc1ccccc1
product: C[C@]1(O)O[C@@]2(O)C=C[C@@H]1C=C2
barrier: 50.8 ± 0.5 kcal/mol

reactant: CC(=O)O.Oc1ccccc1
product: CC(=O)OC1CC=CC=C1O
barrier: 51.5 ± 0.5 kcal/mol

reactant: CC(=O)O.Oc1ccccc1
product: CC(=O)OC1C=CC(O)=CC1
barrier: 55.1 ± 0.5 kcal/mol

reactant: CC(=O)O.Oc1ccccc1
product: C[C@]1(O)O[C@@H]2C=C[C@@]1(O)C=C2
barrier: 60.2 ± 0.6 kcal/mol

reactant: CC(=O)O.Oc1ccccc1
product: CC(=O)O[C@H]1C=CC=C[C@@H]1O
barrier: 60.9 ± 0.5 kcal/mol

reactant: CC(=O)O.Oc1ccccc1
product: C=C(O)OC1(O)C=CC=CC1
barrier: 63.2 ± 0.5 kcal/mol

reactant: O=C(O)CCl.Oc1ccccc1
product: O=C1C=CC=CC1C(O)(O)CCl
barrier: 32.5 ± 0.9 kcal/mol

reactant: O=C(O)CCl.Oc1ccccc1
product: O=C(CCl)OC1(O)C=CC=CC1
barrier: 41.6 ± 0.8 kcal/mol

reactant: O=C(O)CCl.Oc1ccccc1
product: O.O=C(CCl)Oc1ccccc1
barrier: 42.0 ± 0.8 kcal/mol

reactant: O=C(O)CCl.Oc1ccccc1
product: O=C(CCl)OC1C=C(O)C=CC1
barrier: 45.1 ± 0.9 kcal/mol

reactant: O=C(O)CCl.Oc1ccccc1
product: O=C(CCl)OC1C=CC=C(O)C1
barrier: 47.1 ± 0.9 kcal/mol

reactant: O=C(O)CCl.Oc1ccccc1
product: O=C(CCl)OC1CC=CC=C1O
barrier: 51.3 ± 0.8 kcal/mol

reactant: O=C(O)CCl.Oc1ccccc1
product: O=C(CCl)OC1C=CC(O)=CC1
barrier: 51.7 ± 0.9 kcal/mol

reactant: O=C(O)CCl.Oc1ccccc1
product: O=C(CCl)O[C@H]1C=CC=C[C@@H]1O
barrier: 57.6 ± 0.8 kcal/mol

reactant: O=C(O)CCl.Oc1ccccc1
product: OC1=CC(O/C(O)=C/Cl)CC=C1
barrier: 59.8 ± 0.9 kcal/mol